Calculated reaction path (gas phase, no zero-point energy; machine-learned potential, ±0.5 kcal/mol)

O=CCN1C=N1 → N=C=NCC=O

10
reactant, positions in Å
O 0.287 1.392 -1.117
C 0.605 0.232 -1.202
C 0.542 -0.753 -0.066
N 0.162 -0.201 1.233
C -0.957 0.644 1.174
N -1.487 -0.442 1.474
H 0.968 -0.188 -2.157
H -0.145 -1.554 -0.357
H 1.526 -1.213 0.039
H -1.181 1.678 0.976

10
transition state, 22.6 kcal/mol above the reactant
O 0.157 1.423 -1.129
C 0.617 0.318 -1.215
C 0.653 -0.714 -0.092
N 0.297 -0.221 1.202
C -0.998 0.271 1.278
N -2.122 -0.113 1.674
H 1.058 -0.051 -2.155
H -0.030 -1.514 -0.420
H 1.664 -1.121 -0.062
H -0.976 1.317 0.917

10
product, -56.8 kcal/mol relative to the reactant
O 0.118 1.078 -1.286
C 0.710 0.031 -1.262
C 0.766 -0.881 -0.059
N 0.190 -0.326 1.133
C -0.847 0.320 1.172
N -1.937 0.831 1.390
H 1.253 -0.340 -2.148
H 0.270 -1.816 -0.339
H 1.811 -1.132 0.127
H -2.016 1.830 1.268

Bond lengths, start to saddle to product (Å; atoms in order): N4–N6 1.68, 2.47, 2.43; C5–H10 1.08, 1.11, 1.91; N6–H10 2.20, 1.98, 1.01


C[C@]1(O)C[C@@H](N)C1 → CC1=CC(N)C1.O (loss of water)

18
reactant, positions in Å
C -0.305 1.927 -0.388
C 0.084 0.513 -0.765
O 0.420 0.426 -2.138
C 1.180 -0.082 0.132
C 0.080 -0.746 0.979
N 0.393 -2.052 1.516
C -0.890 -0.556 -0.218
H -0.504 2.002 0.682
H 0.498 2.616 -0.642
H -1.211 2.230 -0.917
H -0.302 0.798 -2.649
H 1.731 -0.838 -0.428
H 1.875 0.600 0.616
H -0.207 -0.103 1.810
H 0.599 -2.699 0.764
H -0.396 -2.431 2.023
H -0.870 -1.436 -0.862
H -1.919 -0.260 -0.017

18
transition state, 72.2 kcal/mol above the reactant
C -0.230 2.058 -0.783
C -0.057 0.680 -0.266
O 0.162 -0.381 -1.920
C 1.090 0.116 0.542
C 0.073 -0.852 1.212
N 0.450 -2.250 1.185
C -0.981 -0.285 0.245
H -0.319 2.727 0.077
H 0.621 2.374 -1.380
H -1.143 2.146 -1.370
H -0.251 -0.040 -2.722
H 1.867 -0.368 -0.043
H 1.534 0.850 1.215
H -0.104 -0.575 2.252
H 0.526 -2.562 0.223
H -0.265 -2.818 1.621
H -0.666 -0.756 -0.982
H -2.046 -0.154 0.388

18
product, +13.7 kcal/mol relative to the reactant
C -0.322 2.234 -0.637
C -0.190 0.968 0.127
O 0.360 -1.323 -2.135
C 1.013 0.342 0.810
C 0.027 -0.765 1.299
N 0.419 -2.120 0.981
C -1.031 -0.016 0.492
H -0.052 3.086 -0.011
H 0.351 2.240 -1.495
H -1.342 2.378 -0.993
H -0.053 -1.391 -2.997
H 1.770 -0.047 0.129
H 1.493 0.936 1.587
H -0.152 -0.704 2.373
H 0.513 -2.241 -0.021
H -0.277 -2.779 1.303
H -0.185 -0.704 -1.638
H -2.087 -0.187 0.323

Changing bonds at start, saddle and product (Å; atoms numbered as listed): C2–O3 1.42, 1.98, 3.27; C7–H17 1.09, 1.35, 2.39; O3–H17 2.60, 1.31, 0.96